Isomers, calculated energies in kcal/mol (electronic energies, gas phase; best shapes found; from a machine-learned potential, ±0.7 kcal/mol)

C=CC1=C(CO)C(=N)C=N1 < C=C[C@]12N=C[C@@H]3N1[C@@]32CO < C=CC1=C2NC2(CO)C=N1 < C=CC1=NC=C2NC21CO
0.0, 36.7, 62.9, 63.7